Calculated reactions, lowest barriers found (electronic energies, gas phase; products apart; closed-shell steps only; ±3 kJ/mol)

Reactions of Cl/C=C/c1ccccc1
* C#Cc1ccccc1.Cl, Ea = 317 kJ/mol; energy change +123 kJ/mol  (loss of hydrogen chloride)
* ClC=C=C1C=CCC=C1, Ea = 459 kJ/mol; energy change +177 kJ/mol  ([1,5] hydrogen shift)